Lowest calculated barriers found (gas phase, no zero-point energy; reactants and products apart; closed-shell steps only; machine-learned potential)

{
 "reactant": "C=C(S)NC(=O)CC",
 "reactions_ev": [
  {
   "product": "C=C([S-])[NH2+]C(=O)CC",
   "barrier": 1.97,
   "reaction_energy": 1.33,
   "error": 0.02,
   "type": "[1,3] hydrogen shift"
  },
  {
   "product": "CCC(=O)/N=C(/C)S",
   "barrier": 2.68,
   "reaction_energy": -0.11,
   "error": 0.03,
   "type": "[1,3] hydrogen shift"
  },
  {
   "product": "C=C([SH2+])/N=C(\\[O-])CC",
   "barrier": 2.68,
   "reaction_energy": 2.5,
   "error": 0.02,
   "type": "[1,3] hydrogen shift"
  },
  {
   "product": "C=C(S)N=C=O.CC",
   "barrier": 3.69,
   "reaction_energy": 0.77,
   "error": 0.02,
   "type": "loss of ethane"
  }
 ]
}

---

{
 "reactant": "COC(C)N1NO1",
 "reactions_ev": [
  {
   "product": "COC(C)[N+](=N)[O-]",
   "barrier": 1.25,
   "reaction_energy": -2.04,
   "error": 0.09,
   "type": "ring opening"
  },
  {
   "product": "COC(C)/N=[NH+]\\[O-]",
   "barrier": 1.38,
   "reaction_energy": -1.92,
   "error": 0.09,
   "type": "ring opening"
  },
  {
   "product": "COC(C)/N=[NH+]/[O-]",
   "barrier": 1.39,
   "reaction_energy": -1.72,
   "error": 0.09,
   "type": "ring opening"
  },
  {
   "product": "COC1ONN1C",
   "barrier": 2.77,
   "reaction_energy": -0.91,
   "error": 0.02
  }
 ]
}

---

{
 "reactant": "CC[C@]1(F)CC[C@@]1(O)F",
 "reactions_ev": [
  {
   "product": "CCC1(F)CCC1=O.F",
   "barrier": 2.06,
   "reaction_energy": 0.45,
   "error": 0.03,
   "type": "loss of hydrogen fluoride"
  },
  {
   "product": "CCC1(F)CC=C1O.F",
   "barrier": 2.82,
   "reaction_energy": 0.96,
   "error": 0.03,
   "type": "loss of hydrogen fluoride"
  },
  {
   "product": "C/C=C1\\CCC1(O)F.F",
   "barrier": 2.83,
   "reaction_energy": 0.72,
   "error": 0.03,
   "type": "loss of hydrogen fluoride"
  },
  {
   "product": "CCC1=CCC1(O)F.F",
   "barrier": 2.9,
   "reaction_energy": 0.83,
   "error": 0.03,
   "type": "loss of hydrogen fluoride"
  },
  {
   "product": "CCC(F)(CC)C(=O)F",
   "barrier": 3.22,
   "reaction_energy": -0.82,
   "error": 0.03
  },
  {
   "product": "CCC(F)CCC(=O)F",
   "barrier": 3.27,
   "reaction_energy": -0.95,
   "error": 0.03
  },
  {
   "product": "CCC1(F)CC=C1F.O",
   "barrier": 3.62,
   "reaction_energy": 1.15,
   "error": 0.03,
   "type": "loss of water"
  }
 ]
}

---

{
 "reactant": "C=C(Cl)C(O)OCC",
 "reactions_ev": [
  {
   "product": "C/C(Cl)=C/O.CC=O",
   "barrier": 2.01,
   "reaction_energy": 0.17,
   "error": 0.02,
   "type": "loss of acetaldehyde"
  },
  {
   "product": "C=C(Cl)C=O.CCO",
   "barrier": 2.02,
   "reaction_energy": 0.54,
   "error": 0.02,
   "type": "loss of ethanol"
  },
  {
   "product": "CCOC(=O)C(C)Cl",
   "barrier": 2.93,
   "reaction_energy": -1.24,
   "error": 0.02
  },
  {
   "product": "C=CCl.CCOC=O",
   "barrier": 3.2,
   "reaction_energy": 0.05,
   "error": 0.02
  },
  {
   "product": "C=C=C(O)OCC.Cl",
   "barrier": 3.65,
   "reaction_energy": 1.39,
   "error": 0.03,
   "type": "loss of hydrogen chloride"
  }
 ]
}

---

{
 "reactant": "CC(O)OC(=N)NO",
 "reactions_ev": [
  {
   "product": "CC=O.NC(=O)NO",
   "barrier": 1.2,
   "reaction_energy": -0.22,
   "error": 0.02,
   "type": "loss of acetaldehyde"
  },
  {
   "product": "CC=O.N=C(O)NO",
   "barrier": 1.98,
   "reaction_energy": 0.45,
   "error": 0.02,
   "type": "loss of acetaldehyde"
  },
  {
   "product": "C=CO.NC(=O)NO",
   "barrier": 2.04,
   "reaction_energy": 0.19,
   "error": 0.02
  },
  {
   "product": "CC(O)O/C(N)=N\\O",
   "barrier": 2.09,
   "reaction_energy": -0.12,
   "error": 0.02,
   "type": "[1,3] hydrogen shift"
  },
  {
   "product": "CC=O.N#CNO.O",
   "barrier": 2.39,
   "reaction_energy": 1.47,
   "error": 0.02
  },
  {
   "product": "C=COC(=N)NO.O",
   "barrier": 3.22,
   "reaction_energy": 1.03,
   "error": 0.02,
   "type": "loss of water"
  }
 ]
}

---

{
 "reactant": "CC(=S)CCF.CCOCN1N=CN1",
 "reactions_ev": [
  {
   "product": "C=C(CCF)SC1NN(COCC)N1",
   "barrier": 1.04,
   "reaction_energy": -0.11,
   "error": 0.04,
   "type": "addition"
  },
  {
   "product": "CCF.CCOCN1N=CN1C(C)=S",
   "barrier": 3.34,
   "reaction_energy": -0.37,
   "error": 0.04
  }
 ]
}

---

{
 "reactant": "C#C/C(=N/CO)C(=N)CC",
 "reactions_ev": [
  {
   "product": "C#CC1=NCOC1(N)CC",
   "barrier": 1.82,
   "reaction_energy": -0.74,
   "error": 0.03
  },
  {
   "product": "C#CC(/N=C\\O)=C(/N)CC",
   "barrier": 1.84,
   "reaction_energy": -0.89,
   "error": 0.03,
   "type": "[1,5] hydrogen shift"
  },
  {
   "product": "C#CC(=N)C(=N)CC.C=O",
   "barrier": 2.02,
   "reaction_energy": 0.57,
   "error": 0.03,
   "type": "loss of formaldehyde"
  },
  {
   "product": "C=C=C=NCO.CC=C=N",
   "barrier": 3.12,
   "reaction_energy": 1.7,
   "error": 0.03
  }
 ]
}

---

{
 "reactant": "FC1=N[C@H]2O[C@H]2S1",
 "reactions_ev": [
  {
   "product": "O=C/C=N\\C(F)=S",
   "barrier": 1.03,
   "reaction_energy": 0.05,
   "error": 0.03
  },
  {
   "product": "O=C1CSC(F)=N1",
   "barrier": 2.27,
   "reaction_energy": -1.4,
   "error": 0.09
  }
 ]
}

---

{
 "reactant": "C[C@H]1[C@@H](CN)N1S",
 "reactions_ev": [
  {
   "product": "C=CC(CN)NS",
   "barrier": 2.57,
   "reaction_energy": -0.31,
   "error": 0.02
  }
 ]
}

---

{
 "reactant": "COC(F)/C=C\\S",
 "reactions_ev": [
  {
   "product": "CO/C=C/C=S.F",
   "barrier": 1.07,
   "reaction_energy": 0.34,
   "error": 0.02,
   "type": "loss of hydrogen fluoride"
  },
  {
   "product": "CO.F/C=C/C=S",
   "barrier": 1.47,
   "reaction_energy": 0.86,
   "error": 0.02,
   "type": "loss of methanol"
  },
  {
   "product": "CO/C(F)=C/C=S.[H][H]",
   "barrier": 2.45,
   "reaction_energy": 1.21,
   "error": 0.02,
   "type": "loss of hydrogen"
  },
  {
   "product": "CO/C=C/C(F)S",
   "barrier": 2.53,
   "reaction_energy": 0.28,
   "error": 0.02,
   "type": "[1,3] shift of a group"
  },
  {
   "product": "C=O.F/C=C/CS",
   "barrier": 2.55,
   "reaction_energy": 0.82,
   "error": 0.02,
   "type": "loss of formaldehyde"
  },
  {
   "product": "COC(F)CC=S",
   "barrier": 2.58,
   "reaction_energy": -0.1,
   "error": 0.02,
   "type": "[1,3] hydrogen shift"
  },
  {
   "product": "COC=C=CS.F",
   "barrier": 2.78,
   "reaction_energy": 1.33,
   "error": 0.02,
   "type": "loss of hydrogen fluoride"
  }
 ]
}

---

{
 "reactant": "O=C1OC2ON2CS1",
 "reactions_ev": [
  {
   "product": "O=C=O.O=CN1CS1",
   "barrier": 0.85,
   "reaction_energy": -1.78,
   "error": 0.02,
   "type": "loss of carbon dioxide"
  },
  {
   "product": "O=CN1CSC(=O)O1",
   "barrier": 1.64,
   "reaction_energy": -1.08,
   "error": 0.03
  },
  {
   "product": "O=C1NCSC(=O)O1",
   "barrier": 1.71,
   "reaction_energy": -2.95,
   "error": 0.09
  },
  {
   "product": "C=NOC=O.O=C=S",
   "barrier": 1.78,
   "reaction_energy": -0.89,
   "error": 0.03
  },
  {
   "product": "O=C1OC(O)N=CS1",
   "barrier": 1.97,
   "reaction_energy": -2.26,
   "error": 0.09
  }
 ]
}

---

{
 "reactant": "C[C@H](CN)C[C@@H](O)C[C@@H](C)O",
 "reactions_ev": [
  {
   "product": "CC(C)CN.CC(O)CC=O",
   "barrier": 4.01,
   "reaction_energy": 0.48,
   "error": 0.03
  }
 ]
}